Isomers by computed energy, kJ/mol (gas phase, electronic energies; best shapes found)

| isomer | energy |
|---|---|
| C[C@@H]1CON2CC[C@H]2SC1 | 0 |
| C=C(C)CSC(CC)N=O | 22 ± 3 |
| C=C(C)CSC1CCN1O | 28 ± 3 |
| C=C(C)C/[S+]=C/CCN[O-] | 174 ± 9 |